Calculated reactions, lowest barriers found (electronic energies, gas phase; relative to separate molecules; products apart, ions in contact; closed-shell steps only; machine-learned potential)

reactant: C#N.CC(=O)CCN=C=O
product: C/C(=C/CN=C=O)OC=N
barrier: 1.77 ± 0.03 eV
reaction energy: 0.14 ± 0.03 eV

reactant: C#N.CC(=O)CCN=C=O
product: C=NC(=O)/N=C/CC(C)=O
barrier: 1.97 ± 0.03 eV
reaction energy: 0.30 ± 0.03 eV

reactant: C#N.CC(=O)CCN=C=O
product: CC(=O)C/C=N\C(=O)C=N
barrier: 1.98 ± 0.03 eV
reaction energy: 0.27 ± 0.03 eV

reactant: C#N.CC(=O)CCN=C=O
product: CC(=O)C/C=N/C(=O)C=N
barrier: 1.99 ± 0.03 eV
reaction energy: 0.23 ± 0.03 eV

reactant: C#N.CC(=O)CCN=C=O
product: N=CCC(=O)CCN=C=O
barrier: 4.01 ± 0.03 eV
reaction energy: -0.23 ± 0.03 eV

reactant: Cl.O=C=NCC1CCC1
product: O=C(Cl)NCC1CCC1
barrier: 0.84 ± 0.03 eV
reaction energy: -0.68 ± 0.03 eV

reactant: Cl.O=C=NCC1CCC1
product: O/C(Cl)=N/CC1CCC1
barrier: 1.12 ± 0.03 eV
reaction energy: 0.10 ± 0.03 eV

reactant: Cl.O=C=NCC1CCC1
product: O=C=NCCCCCCl
barrier: 2.66 ± 0.03 eV
reaction energy: -0.97 ± 0.03 eV

reactant: C=C(C)CN=C=O.C=CC=C
product: CC1(CN=C=O)CC=CCC1
barrier: 1.02 ± 0.03 eV
reaction energy: -1.89 ± 0.03 eV

reactant: N#CO/C(O)=C/NO
product: N#COC(=O)C=N.O
barrier: 0.70 ± 0.03 eV
reaction energy: -1.85 ± 0.02 eV

reactant: N#CO/C(O)=C/NO
product: N=C=O.O=C=CNO
barrier: 1.37 ± 0.03 eV
reaction energy: -0.45 ± 0.02 eV

reactant: N#CO/C(O)=C/NO
product: N#CO.O=C=CNO
barrier: 2.33 ± 0.03 eV
reaction energy: 0.62 ± 0.02 eV

reactant: N#CO/C(O)=C/NO
product: N=C1OC1(O)/C=N/O
barrier: 2.91 ± 0.02 eV
reaction energy: -0.19 ± 0.02 eV

reactant: C=[N+](C)[O-].O=C=NCCCO
product: C=[N+]([O-])C/C(O)=N\CCCO
barrier: 1.65 ± 0.04 eV
reaction energy: -0.06 ± 0.03 eV

reactant: C=[N+](C)[O-].O=C=NCCCO
product: CN(CN=C=O)OCCCO
barrier: 2.78 ± 0.03 eV
reaction energy: -0.57 ± 0.03 eV

reactant: C=[N+](C)[O-].O=C=NCCCO
product: C=NO.COCCCN=C=O
barrier: 3.00 ± 0.03 eV
reaction energy: -0.11 ± 0.03 eV

reactant: C=CC(=C)OC.O=C=NC[SiH3]
product: CO/C(C)=C/C[SiH2]CN=C=O
barrier: 1.48 ± 0.03 eV
reaction energy: -1.22 ± 0.03 eV

reactant: C=CC(=C)OC.O=C=NC[SiH3]
product: COC1=CCN(C[SiH3])C(=O)C1
barrier: 1.74 ± 0.03 eV
reaction energy: -1.44 ± 0.03 eV

reactant: C=CC(=C)OC.O=C=NC[SiH3]
product: C/C=C(/C[SiH2]CN=C=O)OC
barrier: 2.10 ± 0.03 eV
reaction energy: -1.22 ± 0.03 eV

reactant: C=CC(=C)OC.O=C=NC[SiH3]
product: C=C=C(C/C(O)=N\C[SiH3])OC
barrier: 2.12 ± 0.03 eV
reaction energy: 0.46 ± 0.03 eV

reactant: C[C@@H]1C[C@@]([SiH3])(CO)O[C@H]1C
product: C=C[C@H](C)C[C@@](O)([SiH3])CO
barrier: 3.03 ± 0.03 eV
reaction energy: 0.67 ± 0.03 eV

reactant: C[C@@H]1C[C@@]([SiH3])(CO)O[C@H]1C
product: C[C@@H]1C[C@@H](CO[SiH3])O[C@H]1C
barrier: 3.28 ± 0.03 eV
reaction energy: -1.05 ± 0.03 eV

reactant: C[C@@H]1C[C@@]([SiH3])(CO)O[C@H]1C
product: C=O.C[C@@H]1C[C@H]([SiH3])O[C@H]1C
barrier: 4.10 ± 0.03 eV
reaction energy: 1.02 ± 0.03 eV

reactant: CC(C#COCO)CO
product: C=O.CC(C=C=O)CO
barrier: 1.14 ± 0.02 eV
reaction energy: -0.50 ± 0.02 eV

reactant: CC(C#COCO)CO
product: C=O.CC=C=COCO
barrier: 2.08 ± 0.02 eV
reaction energy: 0.62 ± 0.02 eV

reactant: CC(C#COCO)CO
product: CC(CO)C(=C=O)CO
barrier: 2.14 ± 0.02 eV
reaction energy: -1.44 ± 0.02 eV

reactant: CC(C#COCO)CO
product: C=O.CC(C#CO)CO
barrier: 2.24 ± 0.02 eV
reaction energy: 0.75 ± 0.02 eV

reactant: CC(C#COCO)CO
product: C=C(C)C#COCO.O
barrier: 3.12 ± 0.02 eV
reaction energy: 0.43 ± 0.02 eV

reactant: CC(C#COCO)CO
product: CC1CO/C1=C/OCO
barrier: 3.23 ± 0.02 eV
reaction energy: -0.34 ± 0.02 eV

reactant: C/C(Br)=C1\NP1.C=C1CCC1=S
product: C=C1CC[C@@]1(S)[C@](C)(Br)C1=NP1
barrier: 0.52 ± 0.04 eV
reaction energy: -1.19 ± 0.04 eV

reactant: C/C(Br)=C1\NP1.C=C1CCC1=S
product: C[C@@]1(Br)SC2=C(CC2)C[C@@]12NP2
barrier: 0.71 ± 0.04 eV
reaction energy: -2.01 ± 0.04 eV

reactant: C/C(Br)=C1\NP1.C=C1CCC1=S
product: C[C@@](Br)(C[C@H]1CCC1=S)C1=NP1
barrier: 0.73 ± 0.04 eV
reaction energy: -1.45 ± 0.04 eV

reactant: C/C(Br)=C1\NP1.C=C1CCC1=S
product: CC(Br)(CC1=C(S)CC1)C1=NP1
barrier: 0.75 ± 0.04 eV
reaction energy: -1.30 ± 0.04 eV

reactant: C/C(Br)=C1\NP1.C=C1CCC1=S
product: C=C(Br)[C@@]1([C@]2(C)CCC2=S)NP1
barrier: 1.24 ± 0.04 eV
reaction energy: -1.38 ± 0.04 eV

reactant: C/C(Br)=C1\NP1.C=C1CCC1=S
product: C/C(Br)=C1\[N+]#[PH]1.CC1=C([S-])CC1
barrier: 1.78 ± 0.09 eV
reaction energy: 0.87 ± 0.09 eV

reactant: NCN=C=O.c1ccoc1
product: N/C=N\C(=O)C1CC=CO1
barrier: 1.91 ± 0.03 eV
reaction energy: -0.42 ± 0.03 eV

reactant: NCN=C=O.c1ccoc1
product: O=C=NCNC1C=COC1
barrier: 3.03 ± 0.03 eV
reaction energy: 0.11 ± 0.03 eV

reactant: CC(C)C(N)C(=N)P
product: C=CC.N/C=C(\N)P
barrier: 2.41 ± 0.03 eV
reaction energy: 0.96 ± 0.02 eV

reactant: CC(C)C(N)C(=N)P
product: CC(C)[C@@H](N)[C@H]1NP1
barrier: 2.55 ± 0.09 eV
reaction energy: 0.16 ± 0.02 eV

reactant: CC(C)C(N)C(=N)P
product: CC(C)C(N)C#N.P
barrier: 2.57 ± 0.02 eV
reaction energy: 0.27 ± 0.02 eV

reactant: CC(C)C(N)C(=N)P
product: CC(C)/C(N)=C(\N)P
barrier: 2.84 ± 0.02 eV
reaction energy: 0.10 ± 0.02 eV

reactant: CC(C)C(N)C(=N)P
product: CC(C)C(N)PC=N
barrier: 2.88 ± 0.09 eV
reaction energy: 0.18 ± 0.02 eV

reactant: CC(C)C(N)C(=N)P
product: CC(C)C(N)C(N)=P
barrier: 2.94 ± 0.02 eV
reaction energy: -0.21 ± 0.02 eV

reactant: CC(C)C(N)C(=N)P
product: CC(C)=CC(=N)P.N
barrier: 3.07 ± 0.03 eV
reaction energy: 0.59 ± 0.02 eV

reactant: CC(C)C(N)C(=N)P
product: CCC.N=CC(=N)P
barrier: 4.42 ± 0.02 eV
reaction energy: 1.05 ± 0.02 eV

reactant: CS(=O)(=O)CN=C=O.FB(F)F
product: CS(=O)(=O)CN(B(F)F)C(=O)F
barrier: 0.81 ± 0.04 eV
reaction energy: 0.03 ± 0.04 eV

reactant: CS(=O)(=O)CN=C=O.FB(F)F
product: C=NC(=O)F.CS(=O)OB(F)F
barrier: 2.02 ± 0.04 eV
reaction energy: 1.11 ± 0.04 eV

reactant: CS(=O)(=O)CN=C=O.FB(F)F
product: C=S1(=O)C[NH+]=C(O[B-](F)(F)F)O1
barrier: 2.92 ± 0.04 eV
reaction energy: 0.97 ± 0.04 eV

reactant: CS(=O)(=O)CN=C=O.FB(F)F
product: C[SH]1(=O)C=[N+]([B-](F)(F)F)C(=O)O1
barrier: 3.78 ± 0.04 eV
reaction energy: 2.24 ± 0.04 eV

reactant: CS(=O)(=O)CN=C=O.FB(F)F
product: CS1(=O)=C[NH+]=C(O[B-](F)(F)F)O1
barrier: 3.83 ± 0.04 eV
reaction energy: 1.42 ± 0.04 eV

reactant: CS(=O)(=O)CN=C=O.FB(F)F
product: O=S1(=O)C[NH+]=C(O[B-](F)(F)F)C1
barrier: 4.02 ± 0.04 eV
reaction energy: -0.95 ± 0.04 eV